Loss of methylamine, calculated (gas phase, electronic energies; products apart; closed-shell steps only; ±0.6 kcal/mol)

barrier, reaction energy in kcal/mol
CNC1(N)CCN1 | CN.NC1=NCC1 | 59.8 | 11.7
CNC(CN)ON | CN.N/C=C/ON | 72.8 | 24.6
CC(CN)C(=O)OO | C=CC(=O)OO.CN | 73.8 | 27.3
CC[C@](O)(CN)[C@H](C)CF | CCC(=O)C(C)CF.CN | 93.6 | 11.1
C[C@H](Cl)[C@@](O)(C=O)CN | CC(Cl)C(=O)C=O.CN | 99.1 | 21.8